Easiest reactions found, calculated (gas phase, no zero-point energy; ±3 kJ/mol)

CC(=O)/C(C)=C\NS

| product | barrier (kJ/mol) | reaction energy (kJ/mol) | kind |
|---|---|---|---|
| C/C(O)=C(C)/C=N/S | 38 | +18 | [1,5] hydrogen shift |
| C/C(O)=C(C)/C=[NH+]\[S-] | 58 | +39 | [1,6] hydrogen shift |
| CC(=O)C(C)/C=[NH+]/[S-] | 248 | +45 | [1,4] hydrogen shift |
| C=C(O)/C(C)=C\NS | 277 | +65 | [1,3] hydrogen shift |

---

CC/C(C#CO)=N/C(N)=O

| product | barrier (kJ/mol) | reaction energy (kJ/mol) | kind |
|---|---|---|---|
| CCC(=C=C=O)/N=C(/N)O | 48 | -83 | [1,7] hydrogen shift |
| CCC1=C=C(O)OC(N)=N1 | 76 | +21 | ring closure (ring of 6) |
| CC/C(C#CO)=[NH+]/C(=N)[O-] | 189 | +109 | [1,3] hydrogen shift |
| CC/C(C#CO)=N/C(=N)O | 203 | +61 | [1,3] hydrogen shift |